Loss of ethane, calculated (electronic energies, gas phase; products apart; closed-shell steps only; from a machine-learned potential)

(barrier, reaction energy; kcal/mol)
C=CN(CC)C(O)(O)CC | C=CN(CC)C(=O)O.CC | 77.3 ± 0.7 | -11.4 ± 0.7
CCC(C)(NC)SSC | C/N=C(/C)SSC.CC | 81.8 ± 2.1 | 15.5 ± 0.6
CCC(=S)NCCl | CC.S=C=NCCl | 88.9 ± 0.5 | 17.3 ± 0.5
CCC1(N)CSNN1[SiH3] | CC.N=C1CSNN1[SiH3] | 95.0 ± 0.6 | 17.8 ± 0.6
CCC(N)(BO)C(C)C | CC.CC(C)C(=N)BO | 102.4 ± 0.7 | 14.2 ± 0.6
CCC(C)(NC)SSC | C/N=C(\C)SSC.CC | 104.3 ± 0.6 | 18.7 ± 0.6
C=C[C@H](F)C[C@@H](N)CC | C=CC(F)CC=N.CC | 104.5 ± 0.6 | 18.8 ± 0.6
CC[C@H](N)[C@@H](N)OC | CC.COC(N)C=N | 105.7 ± 0.6 | 20.4 ± 0.6
CC[C@H](C[C@](C)(O)N=O)NC | CC.CN/C=C/C(C)(O)N=O | 106.1 ± 0.8 | 19.2 ± 0.8
C=C[C@H](F)C[C@@H](N)CC | C=CC(F)/C=C/N.CC | 110.3 ± 0.6 | 20.0 ± 0.6